Computed reactions, easiest found (gas phase, electronic energies; products apart; closed-shell steps only)

{
  "reactant": "C=C(P)/C(C)=C/CC",
  "reactions_kcal_mol": [
    {
      "product": "CC/C=C(\\C)C(C)=P",
      "barrier": 56.3,
      "reaction_energy": -1.9,
      "error": 0.6,
      "type": "[1,3] hydrogen shift"
    },
    {
      "product": "C.C=CC(=C)C(=C)P",
      "barrier": 77.8,
      "reaction_energy": 20.8,
      "error": 2.1,
      "type": "loss of methane"
    }
  ]
}